Computed reactions and barriers (gas phase, no zero-point energy; relative to the pair in contact; products in contact; ±3 kJ/mol)

reactant: COC/C=C\[N+](=O)[O-:1].O=[N+:3]=[O:2]
product: COC/C=C\N([O-])[O+:1]=[O:2].[O+]#[N:3]
bonds: broken O2–N3; formed O1–O2
barrier: 164 kJ/mol
reaction energy: 130 kJ/mol